Calculated reactions, lowest barriers found (electronic energies, gas phase; relative to separate molecules; products apart, ions in contact; closed-shell steps only)

Reactant: C#CC(C)C(C)(C)C
Product: C=C(C)C.C=C=CC
Barrier: 262 ± 1 kJ/mol
Reaction energy: 93 ± 1 kJ/mol

Reactant: C#CC(C)C(C)(C)C
Product: C=C1CC1C(C)(C)C
Barrier: 427 ± 2 kJ/mol
Reaction energy: 20 ± 1 kJ/mol

Reactant: C#CC(C)C(C)(C)C
Product: C#C.C=CC(C)(C)C
Barrier: 443 ± 2 kJ/mol
Reaction energy: 119 ± 1 kJ/mol

Reactant: C#CC(C)C(C)(C)C
Product: C.C#CC(C)=C(C)C
Barrier: 448 ± 1 kJ/mol
Reaction energy: 66 ± 1 kJ/mol

---

Reactant: CC1=C(N=S)N(C)O1.O/C=C\C(O)=S
Product: C=C1ON(C)[C@@]1(N=S)[C@@H](O)CC(O)=S
Barrier: 182 ± 9 kJ/mol
Reaction energy: 4 ± 9 kJ/mol

---

Reactant: C/C=C/C(C)F.CN(C)CN=S
Product: C=C[C@@H](SNCN(C)C)[C@H](C)F
Barrier: 66 ± 9 kJ/mol
Reaction energy: -136 ± 9 kJ/mol

---

Reactant: C=C/C=[O+]/C(F)(F)F
Product: C=C[CH+]F.O=C(F)F
Barrier: 187 ± 2 kJ/mol
Reaction energy: 47 ± 2 kJ/mol

Reactant: C=C/C=[O+]/C(F)(F)F
Product: C=CC(F)[O+]=C(F)F
Barrier: 194 ± 2 kJ/mol
Reaction energy: 94 ± 2 kJ/mol

Reactant: C=C/C=[O+]/C(F)(F)F
Product: [CH2+]CC(=O)C(F)(F)F
Barrier: 402 ± 9 kJ/mol
Reaction energy: 138 ± 2 kJ/mol

---

Reactant: CP[C@@H](Br)[C@@H](C)Br
Product: Br.C/P=C\C(C)Br
Barrier: 207 ± 9 kJ/mol
Reaction energy: 80 ± 2 kJ/mol

Reactant: CP[C@@H](Br)[C@@H](C)Br
Product: Br.C=CC(Br)PC
Barrier: 229 ± 2 kJ/mol
Reaction energy: 93 ± 2 kJ/mol

Reactant: CP[C@@H](Br)[C@@H](C)Br
Product: Br.C/C=C(/Br)PC
Barrier: 240 ± 2 kJ/mol
Reaction energy: 82 ± 2 kJ/mol

Reactant: CP[C@@H](Br)[C@@H](C)Br
Product: CPC(C)C(Br)Br
Barrier: 252 ± 2 kJ/mol
Reaction energy: 17 ± 2 kJ/mol

---

Reactant: CC(=S)CCC1(C)CPN1
Product: C[C@@H]1CC[C@]2(C)CP(N2)S1
Barrier: 145 ± 3 kJ/mol
Reaction energy: -133 ± 3 kJ/mol

Reactant: CC(=S)CCC1(C)CPN1
Product: C=C(C)CCC(C)=S.N=P
Barrier: 256 ± 9 kJ/mol
Reaction energy: 119 ± 3 kJ/mol

Reactant: CC(=S)CCC1(C)CPN1
Product: C=P.CC(=N)CCC(C)=S
Barrier: 258 ± 9 kJ/mol
Reaction energy: 104 ± 3 kJ/mol

Reactant: CC(=S)CCC1(C)CPN1
Product: C[C@@H]1CC[C@]2(C)CPN2S1
Barrier: 259 ± 3 kJ/mol
Reaction energy: -29 ± 3 kJ/mol

---

Reactant: C=C=NC(=O)O.S=C1C(Br)=NN2SN12
Product: C=C(/N=C(\[O-])O)SC1=C(Br)N=[N+]2SN12
Barrier: 47 ± 4 kJ/mol
Reaction energy: 22 ± 9 kJ/mol

Reactant: C=C=NC(=O)O.S=C1C(Br)=NN2SN12
Product: C=C1N=C(O)OC2(Br)C(=S)N3SN3N12
Barrier: 53 ± 4 kJ/mol
Reaction energy: -76 ± 4 kJ/mol

---

Reactant: NN1BCCC=C1CF
Product: N[N+]1=C(CF)C=CC[BH2-]1
Barrier: 199 ± 3 kJ/mol
Reaction energy: 85 ± 3 kJ/mol

Reactant: NN1BCCC=C1CF
Product: C=C1C=CCBN1N.F
Barrier: 306 ± 3 kJ/mol
Reaction energy: 12 ± 3 kJ/mol

---

Reactant: [BH3-]O[N+](=O)/C=C/C1CO1
Product: BO/[N+]([O-])=C\CC1CO1
Barrier: 82 ± 3 kJ/mol
Reaction energy: -156 ± 3 kJ/mol

Reactant: [BH3-]O[N+](=O)/C=C/C1CO1
Product: [BH3-]O[N+]1=C[C@@H]([C@H]2CO2)O1
Barrier: 184 ± 3 kJ/mol
Reaction energy: 79 ± 3 kJ/mol

Reactant: [BH3-]O[N+](=O)/C=C/C1CO1
Product: [BH3-]O/[N+]([O-])=C/CC1=[O+]C1
Barrier: 273 ± 3 kJ/mol
Reaction energy: 257 ± 3 kJ/mol

Reactant: [BH3-]O[N+](=O)/C=C/C1CO1
Product: [BH3-]O/[N+](O)=C/[C@H]1[C@H]2O[C@@H]12
Barrier: 284 ± 3 kJ/mol
Reaction energy: 146 ± 3 kJ/mol

---

Reactant: CNC(=O)CC(CN)NC
Product: C=CCN.CN.CN=C=O
Barrier: 337 ± 3 kJ/mol
Reaction energy: 175 ± 3 kJ/mol

Reactant: CNC(=O)CC(CN)NC
Product: C=C(CC(=O)NC)NC.N
Barrier: 338 ± 3 kJ/mol
Reaction energy: 36 ± 3 kJ/mol

Reactant: CNC(=O)CC(CN)NC
Product: CN=C=O.CNC(C)CN
Barrier: 398 ± 3 kJ/mol
Reaction energy: 81 ± 3 kJ/mol

Reactant: CNC(=O)CC(CN)NC
Product: C/N=C/CN.CNC(C)=O
Barrier: 406 ± 3 kJ/mol
Reaction energy: 74 ± 3 kJ/mol

Reactant: CNC(=O)CC(CN)NC
Product: C=N.CNCCC(=O)NC
Barrier: 466 ± 3 kJ/mol
Reaction energy: 104 ± 3 kJ/mol

---

Reactant: CCC1CC/C1=C(\F)Cl
Product: C=C.FC(Cl)C1=CCC1
Barrier: 269 ± 3 kJ/mol
Reaction energy: 118 ± 3 kJ/mol

Reactant: CCC1CC/C1=C(\F)Cl
Product: CCC1CCC(F)=C1Cl
Barrier: 440 ± 3 kJ/mol
Reaction energy: -99 ± 3 kJ/mol

---

Reactant: CO[C@@H](C)O[C@](C)(O)F
Product: COC(C)OC(C)=O.F
Barrier: 119 ± 3 kJ/mol
Reaction energy: -5 ± 3 kJ/mol

Reactant: CO[C@@H](C)O[C@](C)(O)F
Product: CC(=O)F.COC(C)O
Barrier: 184 ± 3 kJ/mol
Reaction energy: 20 ± 3 kJ/mol

Reactant: CO[C@@H](C)O[C@](C)(O)F
Product: C=C(F)OC(C)OC.O
Barrier: 309 ± 3 kJ/mol
Reaction energy: 125 ± 3 kJ/mol

Reactant: CO[C@@H](C)O[C@](C)(O)F
Product: C=C(O)F.COC(C)O
Barrier: 315 ± 3 kJ/mol
Reaction energy: 125 ± 3 kJ/mol